Loss of hydrogen: 10 computed examples (gas phase, no zero-point energy; closed-shell steps only; from a machine-learned potential, ±0.5 kcal/mol)

barrier in kcal/mol
C[SiH2]SN(S)CN>>C[SiH]1NCN(S)S1.[H][H]  46
CCN/C(S)=N/C>>C=NC(=S)NCC.[H][H]  48
NCCC/C(N)=N/CO>>N=C(CCCN)/N=C/O.[H][H]  55
CC1=C(S)CS1>>C=C1SCC1=S.[H][H]  56
OC1=C(S)COC1>>O=C1COCC1=S.[H][H]  59
C/C(=C(\O)F)C(C)O>>C=C(C(=O)F)C(C)O.[H][H]  61
CC1(S)C(N)=C1O>>CC1(S)C(=N)C1=O.[H][H]  66
CO[C@@](C)(N)[C@@H]1NC[C@H]1S>>CO[C@@](C)(N)[C@@H]1N[C@H]2S[C@@H]12.[H][H]  68
C=C(CC)C(C)(C)[SiH3]>>C=C1CC[SiH2]C1(C)C.[H][H]  79
OC1=C(S)COC1>>O=C1COC=C1S.[H][H]  96